Addition, calculated reaction energy and barrier (gas phase, electronic energies; relative to separate molecules; closed-shell steps only)

reaction energy, barrier in eV
CC(=O)N(N)P.S=C1CNC1=S → CC(O)(SC1=NCC1=S)N(N)P: 0.38 ± 0.04, 0.53 ± 0.04
C/C=C(/S)OC.NC1=CC1O → COC(=S)[C@H](C)[C@H]1[C@H](N)[C@@H]1O: -2.38 ± 0.03, 0.72 ± 0.03
C1=NOCC1.O=C1CC1N=S → O=C1CC1NSN1C=CCO1: -0.67 ± 0.09, 0.83 ± 0.09
C/C=N/C(=O)S.C=C(Cl)NO → C/C=N/C(O)(S)C/C(Cl)=N/O: -0.82 ± 0.03, 0.93 ± 0.03
CCC(O)N=O.O=CC(=S)CCl → CCC(O)NOS/C(C=O)=C\Cl: -0.36 ± 0.04, 0.99 ± 0.04
C1=CCNNC=1.C[Si](C)(C)N → C[Si](C)(C)NC1C=CCNN1: -2.30 ± 0.03, 1.10 ± 0.03
CC1=CC(=O)O1.CSC1(C)NN1 → CS[C@]1(C)NN1[C@@]1(C)CC(=O)O1: -1.49 ± 0.04, 1.28 ± 0.04
C=C(N)CPC.O=N/C(Cl)=C/O → C=C(N)CP(C)C(O)/C(Cl)=N\O: -1.42 ± 0.04, 1.28 ± 0.04
C=CC(Br)=C=O.NNC(O)=C=O → C=CC(Br)(C=O)C(=O)C(=O)NN: -2.89 ± 0.04, 1.31 ± 0.04
CC1=CSNO1.N=CSN=C=O → C=C1ONSC1/C(O)=N\SC=N: -0.09 ± 0.04, 1.31 ± 0.04
C/C=C(/S)OC.NC1=CC1O → C=C[C@](S)(OC)[C@@H]1[C@@H](N)[C@@H]1O: -1.46 ± 0.03, 1.39 ± 0.03
Cc1noc(=O)c(=O)s1.NC#CC(O)O → CC1=NOC(O)(NC#CC(O)O)C(=O)S1: -0.58 ± 0.05, 1.43 ± 0.05
C#CC(O)[SiH3].N/C=C(/Cl)ON → N=C[C@](Cl)(/C=C/[C@@H](O)[SiH3])ON: -1.85 ± 0.03, 1.52 ± 0.03
CP(C)CC=N.FCCC1=CN1 → CP(C)C/C=N/C1(CCF)[CH-][NH2+]1: -0.60 ± 0.04, 1.57 ± 0.04
C/C=C/CC=O.CC(O)(P)OP → C/C=C/CCOPOC(C)(O)P: -1.40 ± 0.04, 1.59 ± 0.04
C=CC(N)CF.C=CCC(=N)O → N=C(O)/C=C/CCCC(N)CF: -1.06 ± 0.04, 1.61 ± 0.04
C/C(N)=C/OP.ClC1C[SiH2]C1 → C[C@H](N)[C@@H](OP)[Si@@H]1C[C@H](Cl)C1: -1.01 ± 0.03, 1.70 ± 0.03
C#CCOC=N.N=C1CC(O)C1 → C#CCOC(N)OC1CC(=N)C1: -0.58 ± 0.04, 1.72 ± 0.04
CC1CN=NS1.N=C1CCBS1 → CC1CNN(B2CCC(=N)S2)S1: -1.64 ± 0.04, 1.78 ± 0.04
Cc1cssc1=N.NCS/C=C/O → C=C1C(=N)SS[C@H]1[C@H](CO)SCN: -0.35 ± 0.04, 1.87 ± 0.04
C=C=CCCl.CCSN[SiH3] → CCSN[SiH2]/C(C)=C\CCl: -1.97 ± 0.03, 2.11 ± 0.03
C#CCC(O)Cl.CN1NN1CS → C=C(CC(O)Cl)SCN1NN1C: -1.52 ± 0.04, 2.31 ± 0.04
CC1=C(CO)B1.OCCC(S)Br → C[C@]1(OCC[C@H](S)Br)B[C@@H]1CO: 0.46 ± 0.04, 2.39 ± 0.04
C#CNCO.C=CC(S)CC → C#CN(CO)CCC(S)CC: -0.67 ± 0.03, 2.80 ± 0.03
CN(S)PC#N.C[C@H]1[C@H]2[C@@H](N)N21 → C[C@H]1[C@H]2[C@@H](NC(=N)PN(C)S)N21: 0.24 ± 0.04, 2.92 ± 0.04